C=CCCS(=O)(=O)Cl with 9 partners: lowest calculated barriers found (gas phase, electronic energies; relative to separate molecules; ±0.7 kcal/mol)

| partner | products | barrier (kcal/mol) | reaction energy (kcal/mol) |
|---|---|---|---|
| diazomethane | O=S(=O)(Cl)CCC1CCN=N1 | 14.1 | -38.4 |
| phosphaethene | O=S(=O)(Cl)C/C=C\CCP | 21.8 | -25.2 |
| 2-methoxybutadiene | COC1=CCC(CCS(=O)(=O)Cl)CC1 | 27.2 | -44.8 |
| hydrogen cyanide | N=CC/C=C/CS(=O)(=O)Cl | 36.9 | -8.9 |
| 1,3-butadiene | C=CC(C)C/C=C/CS(=O)(=O)Cl | 36.9 | -23.0 |
| furan | O=S(=O)(Cl)C/C=C/CC1CC=CO1 | 38.0 | -9.8 |
| hydroxylamine | C=CCCS(=O)(O)(Cl)ON | 39.9 | 31.0 |
| phosphine | CC(P)CCS(=O)(=O)Cl | 44.6 | -25.0 |
| silane | C=CCC[SH](=O)(Cl)O[SiH3] | 45.0 | 17.2 |